Calculated relative energies of isomers, kcal/mol (gas phase, no zero-point energy; best shapes found; from a machine-learned potential)

isomer,energy
ClCCC1C=CCN1,0.0
C=CC/N=C/CCCl,12.7 ± 0.6
C=CC/N=C\CCCl,16.2 ± 0.6

---

isomer,energy
NC/C(C#C[SiH3])=C/CBr,0.0
NCC1=CC(Br)/C1=C\[SiH3],3.2 ± 0.6
NCC(=C=C[SiH3])/C=C/Br,8.4 ± 0.6
NC/C(=C/CBr)C1=C[SiH2]1,9.4 ± 0.6
NC/C(=C\CBr)C1=C[SiH2]1,9.9 ± 0.6
C#C/C(=C\C([SiH3])Br)CN,10.3 ± 0.6
NCC(=C\C=[SiH2])/C=C/Br,13.1 ± 0.6

---

isomer,energy
CCB(F)CCS,0.0
CCB(S)CCF,21.5 ± 0.5
CCCB(S)CF,23.5 ± 0.5
CC[B-]1(CF)C[SH+]1,44.8 ± 0.5

---

isomer,energy
O[C@@H]1N=COC[C@H]1[SiH3],0.0
N=COCC([SiH3])C=O,7.3 ± 0.6
O=C/N=C\OCC[SiH3],8.5 ± 0.6

---

isomer,energy
C=C(C=C(C)C)SC,0.0
C=C(C)/C=C(\C)SC,0.1 ± 0.6
CSC1(C)C=C(C)C1,7.8 ± 0.6

---

isomer,energy
SCC1=NCCN1,0.0
SC=C1NCCN1,7.8 ± 0.5
C/C=N\C(=N)CS,11.9 ± 0.5
[S-]CC1=[NH+]CCN1,16.1 ± 0.5
S/C=C1/[N-]CC[NH2+]1,45.1 ± 0.5
SCC1=[NH+][CH-]CN1,47.5 ± 0.5
SCC1=N[CH-]C[NH2+]1,56.0 ± 0.5

---

isomer,energy
O=CNC(=O)/C=C\F,0.0
O=C1N[C@@H]2O[C@H](F)[C@H]12,20.7 ± 0.6
N=COC(F)C=C=O,22.5 ± 0.6
O=C1N=C[C@@H]1[C@H](O)F,23.2 ± 0.6
OC1=N[C@@H]2O[C@H](F)[C@H]12,38.0 ± 0.6

---

isomer,energy
C=C1C[C@@H](F)[C@]1(C)NC,0.0
CC1=[N+](C)[C-](C)C(F)C1,7.1 ± 0.6
CN1[C@]2(C)C[C@@H](F)[C@]12C,8.8 ± 0.6

---

isomer,energy
C=CC1=C(S)S1,0.0
S=C(S)C1=CC1,0.6 ± 0.4
C=C1[CH-][S+]=C1S,13.6 ± 2.0

---

isomer,energy
O=C1SC[C@@H]2C[C@@]1(/N=C/F)S2,0.0
C=CCSC(=O)C(=S)/N=C/F,17.0 ± 0.8
O=C[C@@]1(/N=C/F)C[C@@H](C=S)S1,26.4 ± 0.8